Easiest reactions found, calculated (electronic energies, gas phase; machine-learned potential, ±0.6 kcal/mol)

Reactions of CC1=CC/C(=N\CCl)O1

| product | barrier (kcal/mol) | reaction energy (kcal/mol) |
|---|---|---|
| C=NC1(Cl)CC=C(C)O1 | 33.7 | +8.0 |